Computed activation energies (gas phase, no zero-point energy; closed-shell steps only; machine-learned potential)

From CC(N)C(C)(C)N(C)CBr
* C=NC(C)(C)C(C)[NH2+]C.[Br-], activation energy 75.7 ± 0.8 kcal/mol
* C.CN(CBr)C(C)(C)C=N, activation energy 83.9 ± 2.1 kcal/mol

From N#CCC([O-])CF
* N#CC(C[O-])CF, activation energy 83.8 ± 0.5 kcal/mol

From CCC1=C(Br)C(=O)C(N)C=N1
* CCC1=NC=C(N)C(=O)C1Br, activation energy 36.1 ± 0.8 kcal/mol
* CCC1=N[C@@H]2N[C@@H]2C(=O)[C@H]1Br, activation energy 49.3 ± 0.8 kcal/mol
* CCC1=C(Br)C(=O)C(N)[C]N1, activation energy 82.8 ± 0.8 kcal/mol
* C/C=C1/N=CC(N)C(O)=C1Br, activation energy 98.4 ± 0.8 kcal/mol

From CC[C@@H]1C[C@H](C)C1(F)F
* CCC1CC(C)=C1F.F, activation energy 69.8 ± 0.6 kcal/mol
* CCC1=C(F)C(C)C1.F, activation energy 70.0 ± 0.6 kcal/mol
* C=CC(F)(F)C(C)CC, activation energy 72.3 ± 2.1 kcal/mol

From CC1=C(O)[C@@H](O)OC[C@@H]1C
* C/C(=C(\O)C=O)C(C)CO, activation energy 50.0 ± 0.4 kcal/mol
* C[C@H]1CO[C@@H]2O[C@]2(O)[C@H]1C, activation energy 65.6 ± 0.4 kcal/mol
* CC1=C(C)C(O)=COC1.O, activation energy 72.6 ± 0.5 kcal/mol
* C=C(C)/C(C)=C(/O)C(O)O, activation energy 84.9 ± 0.4 kcal/mol
* C/C(=C\O)C(C)COC=O, activation energy 90.6 ± 0.4 kcal/mol

From [NH2+]=C1C=CC2(C=C1)[C@@H]1CCC[C@@H]12
* N=C1C=C[C@@]2([CH+]C1)[C@@H]1CCC[C@@H]12, activation energy 86.2 ± 0.8 kcal/mol

From CC(=C=O)COC=N
* CC1=C([O-])[NH+]=COC1, activation energy 7.3 ± 0.6 kcal/mol
* CC(=C=O)CNC=O, activation energy 45.3 ± 0.6 kcal/mol
* C=C(C)C=O.N=C=O, activation energy 51.6 ± 0.6 kcal/mol
* C=C1COC(N)C1=O, activation energy 61.1 ± 0.6 kcal/mol

From CC1(C)NCCNC1=S
* CC1(C)NCCN=C1S, activation energy 35.0 ± 0.6 kcal/mol
* CC1(C)N2CCNC21S, activation energy 63.2 ± 0.7 kcal/mol
* CC1(C)[NH2+]C[CH-]NC1=S, activation energy 66.7 ± 0.6 kcal/mol
* CC(C)=NCCNC=S, activation energy 74.4 ± 0.6 kcal/mol
* CC(C)(C=S)NCC=N, activation energy 79.9 ± 0.7 kcal/mol
* C=CNC(C)(C)C(N)=S, activation energy 93.0 ± 0.6 kcal/mol
* C=NC(C)(C)C(=S)NC, activation energy 114.3 ± 0.6 kcal/mol